[1,5] hydrogen shift, calculated barrier and reaction energy (gas phase, electronic energies; closed-shell steps only)

barrier, reaction energy in kJ/mol
CO/C(C)=C1/C=NOC1>>C=C(OC)C1=CNOC1  385 ± 3  +57 ± 3
BC(C)OC(=C)C=S>>[BH2-]=C(C)OC(=C)C=[SH+]  168 ± 9  +134 ± 9
CCN(O)CC(F)=C=N>>CC[N+](=O)C/C(F)=C\[NH-]  171 ± 3  +42 ± 9
C[C@]1(N=S)C[C@@H](N)N1O>>C[C@]1(N=[SH+])C[C@@H](N)N1[O-]  84 ± 9  +42 ± 9
[BH3-]/[O+]=C\C=C\B(O)O>>BO/C=C\CB(O)O  61 ± 2  -175 ± 2
CCC1=C(C)CC=C1O>>CCC1=C(O)C=CC1C  136 ± 2  +14 ± 2
CC#C/C(=C\N)C/C=C\C>>CC=C=C(C=N)C/C=C\C  190 ± 3  +13 ± 3
C/C(C#C/C=N\O)=C/N>>CC(=C=C/C=N\O)C=N  190 ± 3  +10 ± 3
C=C/C(O)=C(/N)F>>C/C=C(/O)C(=N)F  271 ± 2  -28 ± 2
CN(N)/C(N=O)=N/CN>>CN(N)C(/N=C\N)=N/O  101 ± 9  -134 ± 9